Calculated relative energies of isomers, eV (gas phase, no zero-point energy; best shapes found; machine-learned potential)

| isomer | energy |
|---|---|
| C/C=C(\CC(C)=O)SCC | 0.00 |
| C=C(C)O/C(=C\C)SCC | 0.72 ± 0.03 |
| C=CC1(SCC)OC1(C)C | 0.93 ± 0.03 |

| isomer | energy |
|---|---|
| C=C=CC(=N)NCC=O | 0.00 |
| C=C=CC1=NOCCN1 | 1.32 ± 0.03 |
| C#C/C=C1/NCCON1 | 1.92 ± 0.03 |
| C=C=CC(=N)NOC=C | 2.24 ± 0.03 |
| C=C=C=C1NCCON1 | 2.39 ± 0.03 |

| isomer | energy |
|---|---|
| CC1CC(=O)CO1 | 0.00 |
| C/C=C/C(=O)CO | 0.27 ± 0.01 |
| C=C/C=C(/O)CO | 0.82 ± 0.01 |
| C/C=C/C(O)=C\O | 0.86 ± 0.01 |
| C/C=C/C1(O)CO1 | 1.26 ± 0.01 |
| CC=C=C(O)CO | 1.53 ± 0.01 |

| isomer | energy |
|---|---|
| O=CCCC(=O)COC(F)(F)F | 0.00 |
| O=C(/C=C/CO)COC(F)(F)F | 0.48 ± 0.04 |
| OC/C=C/C(O)=C/OC(F)(F)F | 0.72 ± 0.04 |
| OC/C=C/C(O)=C\OC(F)(F)F | 0.91 ± 0.04 |
| O=C(COC(F)(F)F)CC1CO1 | 0.97 ± 0.04 |
| O/C(=C\C1CO1)COC(F)(F)F | 1.12 ± 0.04 |

| isomer | energy |
|---|---|
| O=C(/C=C/B(O)O)CCl | 0.00 |
| OB(O)/C=C/C(O)=C\Cl | 0.34 ± 0.03 |
| OB(O)C=C=C(O)CCl | 0.85 ± 0.03 |
| OB(O)C1=CC1(O)CCl | 1.40 ± 0.03 |
| OB1OC1/C=C(\O)CCl | 1.62 ± 0.03 |

| isomer | energy |
|---|---|
| O=C1CNNS1 | 0.00 |
| OC1=CNNS1 | 0.93 ± 0.02 |
| O=C=CNNS | 1.48 ± 0.02 |
| O=C=CN[NH2+][S-] | 1.88 ± 0.02 |
| [O+]#CCNN[S-] | 2.48 ± 0.09 |

| isomer | energy |
|---|---|
| CCC1=C(C)CC(O)(F)C1 | 0.00 |
| CCC(CC(=O)F)=C(C)C | 0.06 ± 0.03 |
| CC/C(C)=C(\C)CC(=O)F | 0.07 ± 0.03 |
| C=C(CC)C(C)CC(=O)F | 0.09 ± 0.03 |

| isomer | energy |
|---|---|
| C=C(C)C(C)(O)C#N | 0.00 |
| CC1(C)OC1(C)C#N | 0.25 ± 0.02 |
| C=C1CC(=N)C1(C)O | 0.91 ± 0.02 |

| isomer | energy |
|---|---|
| CN(C)C1=CC(=S)CO1 | 0.00 |
| CC(=C=S)C(=O)N(C)C | 0.22 ± 0.03 |
| CSC#CC(=O)N(C)C | 0.92 ± 0.03 |
| C/N=C(\OC)C(C)=C=S | 1.21 ± 0.03 |
| COC(=C=C=S)N(C)C | 1.37 ± 0.03 |
| C/N=C(/C#CSC)OC | 1.87 ± 0.03 |

| isomer | energy |
|---|---|
| C[Si](C)(C)/C=C/C(=O)COC(F)(F)F | 0.00 |
| C[Si](C)(C)/C=C/C(O)=C/OC(F)(F)F | 0.27 ± 0.04 |
| C[Si](C)(C)/C=C/C(O)=C\OC(F)(F)F | 0.37 ± 0.04 |
| C[Si](C)(C)C=C=C(O)COC(F)(F)F | 0.94 ± 0.04 |